Easiest reactions found, calculated (electronic energies, gas phase; relative to separate molecules; products in contact)

{
 "reactant": "C#CC(N)=C=N.NCS/C=C/O",
 "reactions_kcal_mol": [
  {
   "product": "N=C1C(N)=C=C[C@H](SCN)[C@H]1O",
   "barrier": 25,
   "reaction_energy": -40,
   "error": 1,
   "type": "[4+2] cycloaddition"
  },
  {
   "product": "C#C/C(N)=C/[NH-].[NH2+]=CS/C=C/O",
   "barrier": 36,
   "reaction_energy": 17,
   "error": 2,
   "type": "hydrogen transfer between molecules"
  }
 ]
}